[R]CN=C with hydroxide (hydrogen transfer between molecules): computed barriers against R (gas phase, no zero-point energy; relative to the pair in contact; products in contact; lowest routes found; ±0.5 kcal/mol)

R = methylsulfinyl: C=NCS(C)=O.[OH-] → C=N/C=S(/C)[O-].O

| R | barrier (kcal/mol) | reaction energy (kcal/mol) |
|---|---|---|
| methylsulfinyl | 0.7 | -10.6 |
| difluoromethyl | 2.7 | -7.5 |
| cyano | 3.5 | -16.1 |
| H | 5.2 | -2.6 |
| methoxymethyl | 6.0 | -9.9 |
| fluoro | 7.4 | +0.4 |
| dimethylamino | 10.6 | +2.1 |